Computed reactions, easiest found (electronic energies, gas phase; products apart; closed-shell steps only; machine-learned potential)

Reactions of C=NSNC(C=O)SC
* C/N=[S+]\N/C(=C\[O-])SC, barrier 36 ± 1 kcal/mol   ΔE 25 ± 2 kcal/mol
* C=NSN/C=C\O.C=S, barrier 45 ± 1 kcal/mol   ΔE 32 ± 1 kcal/mol
* C=NSN/C=C/O.C=S, barrier 47 ± 1 kcal/mol   ΔE 39 ± 1 kcal/mol
* C#N.CSC(C=O)NS, barrier 49 ± 1 kcal/mol   ΔE 5 ± 1 kcal/mol
* C=NS/N=C\C=O.CS, barrier 64 ± 1 kcal/mol   ΔE 21 ± 1 kcal/mol
Reactions of C/C=C1\COCC(C)O1
* C=CCOCC(=O)CC, barrier 56 ± 1 kcal/mol   ΔE 4 ± 1 kcal/mol
* C/C=C/OCC(=O)CC, barrier 61 ± 1 kcal/mol   ΔE -2 ± 1 kcal/mol
* C=C(CC)OC(C)C=O, barrier 64 ± 1 kcal/mol   ΔE -2 ± 1 kcal/mol
* C=CCOC/C(O)=C\C, barrier 67 ± 1 kcal/mol   ΔE 14 ± 1 kcal/mol
* C[C@@H]1COCC(=O)[C@H]1C, barrier 76 ± 1 kcal/mol   ΔE -19 ± 1 kcal/mol
* C=C(C)O/C(=C/C)CO, barrier 85 ± 1 kcal/mol   ΔE 9 ± 1 kcal/mol
* CC=C=COCC(C)O, barrier 87 ± 1 kcal/mol   ΔE 23 ± 1 kcal/mol
Reactions of CC1CCC=CNP1C
* C/P=C(\C)CCCC=N, barrier 63 ± 1 kcal/mol   ΔE 24 ± 1 kcal/mol
* C/P=C(\C)CC/C=C\N, barrier 70 ± 1 kcal/mol   ΔE 25 ± 1 kcal/mol
* CCCC/C=C\N=P\C, barrier 86 ± 1 kcal/mol   ΔE 20 ± 1 kcal/mol
Reactions of CC(N)/C=C(\N)CC(C)C
* C.CC(C)CC(=N)/C=C/N, barrier 58 ± 1 kcal/mol   ΔE 12 ± 1 kcal/mol
* C.CC(C)C/C(N)=C/C=N, barrier 75 ± 2 kcal/mol   ΔE 13 ± 1 kcal/mol
* CC(C)C.CC(N)C=C=N, barrier 108 ± 1 kcal/mol   ΔE 31 ± 1 kcal/mol